Computed reactant, transition state and product (electronic energies, gas phase; ±2 kJ/mol)

C/N=C(\CO)CNC → C=NC(=C)CNC.O (loss of water)

Reactant (Å):
C 0.2 2.5 0.7
N -0.1 1.5 -0.4
C -0.4 0.3 -0.0
C -0.6 -0.1 1.4
O -1.5 0.6 2.2
C -0.7 -0.7 -1.1
N 0.2 -1.8 -0.9
C 1.6 -1.5 -1.3
H -0.7 3.1 0.8
H 0.5 2.1 1.6
H 1.0 3.2 0.3
H 0.4 -0.1 2.0
H -0.8 -1.2 1.4
H -2.4 0.5 1.8
H -0.6 -0.2 -2.1
H -1.7 -1.0 -1.0
H -0.1 -2.6 -1.4
H 1.6 -1.2 -2.4
H 2.2 -2.4 -1.2
H 2.0 -0.7 -0.7

Transition state (Å), 293 kJ/mol above it:
C 0.2 2.5 0.6
N 0.0 1.6 -0.3
C -0.1 0.3 -0.0
C -0.3 -0.0 1.4
O -1.5 1.1 2.0
C -0.6 -0.6 -1.1
N 0.2 -1.9 -1.0
C 1.5 -1.8 -1.4
H -1.0 1.9 1.5
H 0.7 2.3 1.6
H 0.3 3.6 0.3
H 0.5 0.3 2.1
H -0.7 -1.0 1.6
H -2.3 0.9 1.4
H -0.4 -0.1 -2.0
H -1.6 -0.9 -1.0
H -0.3 -2.6 -1.5
H 1.6 -1.4 -2.4
H 2.0 -2.7 -1.3
H 2.1 -1.1 -0.7

Product (Å), at +11 kJ/mol:
C 0.7 2.3 1.1
N -0.2 1.5 0.8
C 0.1 0.1 0.6
C 0.8 -0.6 1.5
O -3.0 1.9 -0.0
C -0.5 -0.4 -0.6
N -0.0 -1.8 -1.0
C 1.3 -1.8 -1.6
H -2.1 1.8 0.4
H 1.8 2.0 1.2
H 0.5 3.3 1.3
H 1.1 -0.2 2.5
H 1.0 -1.7 1.3
H -3.6 2.0 0.7
H -0.3 0.3 -1.5
H -1.6 -0.4 -0.5
H -0.7 -2.2 -1.5
H 1.3 -1.2 -2.5
H 1.5 -2.8 -1.9
H 2.0 -1.4 -0.9

Changing bonds at start, saddle and product (Å; atoms numbered as listed): C1–H9 1.09, 1.59, 2.95; C4–O5 1.42, 1.74, 4.78; O5–H9 2.96, 1.11, 0.97